Calculated reactions, lowest barriers found (gas phase, electronic energies; products apart; closed-shell steps only)

Start: Br[SiH2]OC1CCSCC1
* Br.C1C[C@@H]2C[C@@H]([SiH2]O2)S1, barrier 274 ± 3 kJ/mol; ΔE +154 ± 3 kJ/mol  (loss of hydrogen bromide)
* O=C1CCSCC1.[SiH3]Br, barrier 284 ± 3 kJ/mol; ΔE +185 ± 3 kJ/mol
* C1=CCSCC1.O[SiH2]Br, barrier 285 ± 3 kJ/mol; ΔE +73 ± 3 kJ/mol
* C=CC(CCS)O[SiH2]Br, barrier 328 ± 9 kJ/mol; ΔE +99 ± 3 kJ/mol
* Br[SiH2]OCC1CCSC1, barrier 352 ± 3 kJ/mol; ΔE +20 ± 3 kJ/mol
* CC[C@@H]1CCS[Si@H](Br)O1, barrier 355 ± 3 kJ/mol; ΔE -90 ± 3 kJ/mol
* C[C@@H]1SCC[C@@H]1O[SiH2]Br, barrier 412 ± 3 kJ/mol; ΔE +7 ± 3 kJ/mol